Easiest reactions found, calculated (electronic energies, gas phase; products apart; closed-shell steps only)

From C[C@H](F)[C@H]1CCC1=C=O

| product | barrier (kcal/mol) | reaction energy (kcal/mol) | kind |
|---|---|---|---|
| C=CC1CCC1=C=O.F | 61.0 ± 0.6 | 17.4 ± 0.6 | loss of hydrogen fluoride |
| C[C@H]1C(=C=O)CC[C@@H]1F | 62.8 ± 0.6 | -21.0 ± 0.6 |  |
| C/C=C1/CCC1=C=O.F | 62.9 ± 0.6 | 12.1 ± 0.6 | loss of hydrogen fluoride |
| C/C(F)=C/CCC#CO | 63.5 ± 0.6 | 22.7 ± 0.6 |  |

From CCC(=N)C(=O)F

| product | barrier (kcal/mol) | reaction energy (kcal/mol) | kind |
|---|---|---|---|
| CCC#N.F.[C-]#[O+] | 51.8 ± 0.5 | 10.4 ± 0.5 |  |
| CCC1=NC1(O)F | 66.6 ± 2.1 | 35.2 ± 0.5 |  |
| C/C=C(\N)C(=O)F | 73.8 ± 0.5 | -3.0 ± 0.5 | [1,3] hydrogen shift |
| CC.N#CC(=O)F | 105.7 ± 0.5 | 20.0 ± 0.5 | loss of ethane |

From C[C@H]1[C@@H](C=O)C[C@H]1Cl

| product | barrier (kcal/mol) | reaction energy (kcal/mol) | kind |
|---|---|---|---|
| C=CC(Cl)C/C=C/O | 53.1 ± 0.6 | 8.1 ± 0.6 |  |
| C=CC(Cl)CCC=O | 61.0 ± 2.1 | -0.5 ± 0.6 |  |
| C[C@@H]1C=C[C@@H]1C=O.Cl | 62.0 ± 0.6 | 25.0 ± 0.6 | loss of hydrogen chloride |
| C=CC(C=O)CCCl | 98.5 ± 0.6 | 0.8 ± 0.6 |  |